Isomers, calculated energies in kcal/mol (gas phase, electronic energies; best shapes found; machine-learned potential)

isomer,energy
C/C=C(\C)F,0.0
C=CC(C)F,3.0 ± 0.3
C/C=C/CF,4.6 ± 0.3
C[C@@H]1C[C@H]1F,12.8 ± 0.3
C[C@@H]1C[C@@H]1F,13.1 ± 0.3

isomer,energy
N#Cc1ccc(CC(O)F)cc1,0.0
N#CC1=CC=C2C[C@@H](F)O[C@@H]2C1,24.0 ± 0.9
N#CC1=C[C@@H]2O[C@H](F)C[C@H]2C=C1,32.7 ± 0.8